Loss of fluoromethane: 6 computed examples (gas phase, no zero-point energy; products apart; closed-shell steps only; ±2 kJ/mol)

reaction energy, barrier in kJ/mol
CNC(F)(F)OC → CF.COC(=N)F: 87, 398
N/C(Br)=C1/COC(CF)N1 → CF.N/C(Br)=C1/COC=N1: 34, 396
CNC(F)(F)OC → CF.CNC(=O)F: -7, 308
CN(CF)P(C)N → C=NP(C)N.CF: 105, 403
C/C=[N+](/C)[B-](F)(F)F → C/C=N\B(F)F.CF: 248, 377
CC[C@@](C)(F)C[C@H](C)CF → C=CCC(C)(F)CC.CF: 106, 384